Addition, calculated (gas phase, no zero-point energy; relative to separate molecules; closed-shell steps only)

(reaction energy, barrier; kJ/mol)
- Br.CP(C)/C=C\C=O → CP(C)/C=C\C(O)Br: -51 ± 2, 65 ± 2
- C=CC=C.NCc1ccccc1 → C=C/C=C\C1(CN)C=CCC=C1: 53 ± 4, 264 ± 4
- NCOc1ccccc1.[SiH4] → NCO[C@H]1C=C[C@H]([SiH3])C=C1: 35 ± 3, 217 ± 3
- C=C/C=C/OC.NC/C=C/C=O → C/C=C\C(OC)C(=O)/C=C/CN: -79 ± 4, 178 ± 4
- O=C/C=C/C1CC1.O=CO → O=CC(C=C1CC1)C(O)O: 47 ± 2, 208 ± 2
- C#N.COC(=O)CN → COC(=O)CNC=N: -70 ± 2, 224 ± 2
- C=P.O=C/C=C/C(=O)O → O=C/C=C/C(=O)OCP: -58 ± 3, 117 ± 3
- C=C/C=C/OC.O=C/C=C\Br → C=C=CC(OC)OC/C=C\Br: 38 ± 3, 222 ± 3
- Br.O=C/C=C/Br → BrC/C=C\OBr: 100 ± 2, 178 ± 9
- O=C/C=C/C1CO1.O=CO → O=C=C[C@@H](OCO)[C@H]1CO1: 58 ± 2, 246 ± 2
- C=CC=O.Nc1ccccc1 → O/C=C\CNc1ccccc1: -46 ± 3, 69 ± 3
- O=C/C=C/c1cccs1.S → O/C=C/C(S)c1cccs1: -15 ± 3, 201 ± 9
- C=CC=O.c1c[nH]cn1 → C=C(C=O)C1C=NCN1: 9 ± 3, 249 ± 3
- C=CC=O.[N-]=[N+]=N → CC(C=O)N=[N+]=[N-]: -69 ± 2, 111 ± 2
- C=COC.NCC=O → COC(C)NCC=O: -93 ± 2, 222 ± 2
- BO.O=C/C=C\F → BOC(O)/C=C\F: -27 ± 2, 174 ± 2
- C=CC(=C)OC.COCN → C=C(CCNCOC)OC: -56 ± 3, 231 ± 3
- C=P(C)(C)C.O=C/C=C\S → CP(C)(C)(C)OC=C=CS: -4 ± 3, 87 ± 3
- Cl.O=C/C=C\Oc1ccccc1 → O=CCC(Cl)Oc1ccccc1: -67 ± 4, 118 ± 4
- CS.O=C/C=C\Cl → CSC(C=O)CCl: -98 ± 2, 191 ± 9
- CCO.O=C/C=C/Cl → CCOC(O)/C=C/Cl: -47 ± 2, 140 ± 2
- C=CN(C)C.NCO → CC(OCN)N(C)C: -67 ± 2, 148 ± 2
- BO.CC(C)CN → CC(C)([BH2-][OH2+])CN: 59 ± 2, 228 ± 2
- O=C/C=C/C1CC1.O=CO → O=C(/C=C/C1CC1)C(O)O: -15 ± 2, 342 ± 2
- O=C/C=C/C=O.[SiH4] → O=CC/C=C\O[SiH3]: -169 ± 2, 126 ± 3